[R]COC(=S)CBr: calculated barriers for 5 substituents R (electronic energies, gas phase; closed-shell steps only; lowest routes found; ±0.6 kcal/mol)

R = dihydroxyboryl: OB(O)COC(=S)CBr → OCB(O)O.S=C=CBr

barrier, kcal/mol
S=C(CBr)OCCCl → OCCCl.S=C=CBr: 80.6
OCCOC(=S)CBr → OCCO.S=C=CBr: 78.0
OB(O)COC(=S)CBr → OCB(O)O.S=C=CBr: 83.5
CCOC(=S)CBr → CCO.S=C=CBr: 77.4
COC(=S)CBr → CO.S=C=CBr: 77.6